Easiest reactions found, calculated (electronic energies, gas phase; products apart; closed-shell steps only; machine-learned potential)

Start: C=CCC(=O)OC(=O)CSC
  C=CCC(=O)OC(=C)O.C=S   barrier 55.4 ± 0.8 kcal/mol; ΔE +43.3 ± 0.8 kcal/mol
  CS/C=C1/OCCCC(=O)O1   barrier 60.2 ± 0.8 kcal/mol; ΔE +12.1 ± 0.8 kcal/mol
  CSCC(=O)OC(=O)C1CC1   barrier 69.6 ± 2.1 kcal/mol; ΔE +3.8 ± 0.8 kcal/mol
  C#C.C=C(O)OC(=O)CSC   barrier 81.2 ± 0.8 kcal/mol; ΔE +58.0 ± 0.8 kcal/mol  (loss of acetylene)
  C=CCOC(=O)CSC.[C-]#[O+]   barrier 88.3 ± 0.8 kcal/mol; ΔE +12.9 ± 0.8 kcal/mol  (loss of carbon monoxide)

* * *

Start: CCC(=O)OC(=O)CC(C)C
  CC(C)CC(=O)O.CC=C=O   barrier 39.8 ± 0.4 kcal/mol; ΔE +27.1 ± 0.5 kcal/mol
  CC(C)C=C=O.CCC(=O)O   barrier 41.4 ± 0.4 kcal/mol; ΔE +26.5 ± 0.5 kcal/mol
  C/C=C(/O)OC(=O)CC(C)C   barrier 75.8 ± 0.4 kcal/mol; ΔE +16.7 ± 0.4 kcal/mol  ([1,3] hydrogen shift)
  C/C=C(\O)OC(=O)CC(C)C   barrier 79.3 ± 0.5 kcal/mol; ΔE +16.3 ± 0.4 kcal/mol  ([1,3] hydrogen shift)
  CC(C)CC1(O)CCC(=O)O1   barrier 83.5 ± 0.4 kcal/mol; ΔE -2.3 ± 0.4 kcal/mol